Loss of carbon monoxide: 11 computed examples (electronic energies, gas phase; products apart, ions in contact; closed-shell steps only)

(barrier, reaction energy; eV)
C/C=C(\COC=O)SC | C/C=C(\CO)SC.[C-]#[O+] | 3.10 ± 0.03 | 0.52 ± 0.03
O=C1O[C@@H]2[C@H](F)[C@H]12 | O=C/C=C\F.[C-]#[O+] | 2.63 ± 0.02 | -0.63 ± 0.02
CC(C)(NS)OC=O | CC(C)(O)NS.[C-]#[O+] | 3.11 ± 0.03 | 0.48 ± 0.02
C[Si](O)(CN)C(=O)OCC#N | C[Si](O)(CN)OCC#N.[C-]#[O+] | 1.35 ± 0.03 | -0.76 ± 0.03
C[C@@H](N)[C@H](S)CNC=O | C[C@@H](N)[C@H](S)CN.[C-]#[O+] | 3.90 ± 0.03 | 0.79 ± 0.03
C/C=N/CC(=N)C=O | C/C=N/C[C]N.[C-]#[O+] | 2.70 ± 0.03 | 1.54 ± 0.02
CN[C@@]1(F)CC=C[C@@H](C)C1=O | CC/C=C\C/C(F)=N\C.[C-]#[O+] | 4.18 ± 0.03 | 0.90 ± 0.03
CO/N=C(/N)[Si](C)(C)C=O | CO/N=C(/N)[SiH](C)C.[C-]#[O+] | 2.06 ± 0.03 | 0.01 ± 0.03
C/N=C(\O)C(=O)C(=O)Cl | C/N=C(\O)C(=O)Cl.[C-]#[O+] | 1.26 ± 0.03 | -0.02 ± 0.03
COCOC(=[OH+])CC=O | COCOC(C)=[OH+].[C-]#[O+] | 2.51 ± 0.02 | -0.16 ± 0.02
CC/N=C(\C)C(=O)C=O | CC/N=C(\C)[C]O.[C-]#[O+] | 2.72 ± 0.03 | 2.00 ± 0.03